Easiest reactions found, calculated (gas phase, electronic energies; products apart; from a machine-learned potential, ±0.015 eV)

reactant: O=C1CC1Cl
product: C=CC(=O)Cl
barrier: 1.16 eV
reaction energy: -1.50 eV

reactant: O=C1CC1Cl
product: Cl.O=C1C=C1
barrier: 2.94 eV
reaction energy: 0.76 eV